Partners for CC#CCC(N)=O: lowest computed barriers found (gas phase, no zero-point energy; reactants and products apart; closed-shell steps only; ±0.8 kcal/mol)

hydrogen cyanide: CC#CCC(=N)OC=N, barrier 29.0 kcal/mol, ΔE +7.8 kcal/mol
imidazole: CC1=C(CC(N)=O)[C@@H]2N=C[C@H]1N2, barrier 29.8 kcal/mol, ΔE -8.1 kcal/mol
methanethiol: CC#CCC(N)(O)SC, barrier 36.1 kcal/mol, ΔE +3.8 kcal/mol
ethanol: CC#CCC(N)(O)OCC, barrier 37.2 kcal/mol, ΔE +1.8 kcal/mol
aniline: CC1=C(CC(N)=O)[C@@H]2C=C[C@H]1C=C2N, barrier 41.3 kcal/mol, ΔE -5.8 kcal/mol
cyclopentadiene: CC1=C(CC(N)=O)[C@@H]2C=C[C@H]1C2, barrier 23.3 kcal/mol, ΔE -32.5 kcal/mol
phenol: C/C(=C\CC(N)=O)Oc1ccccc1, barrier 56.2 kcal/mol, ΔE -26.1 kcal/mol
2-methoxybutadiene: COC1=CCC(C)=C(CC(N)=O)C1, barrier 30.1 kcal/mol, ΔE -56.5 kcal/mol
formaldehyde oxide: CC1=C(CC(N)=O)COO1, barrier 1.4 kcal/mol, ΔE -78.3 kcal/mol
hydrogen sulfide: CC#CCC(=O)S.N, barrier 37.1 kcal/mol, ΔE +8.7 kcal/mol